Isomers by computed energy, kJ/mol (gas phase, no zero-point energy; best shapes found; from a machine-learned potential, ±2 kJ/mol)

isomer,energy
NCC(Cl)SC(N)=O,0
NCC(Cl)OC(N)=S,40
N[C@@]1(S)NC[C@@H](Cl)O1,64
N=C(S)OC(Cl)CN,103